Lowest calculated barriers found (gas phase, electronic energies; products apart; closed-shell steps only; from a machine-learned potential)

From C#CCCC(Cl)c1ccccc1
1. C=C(Cl)c1ccccc1.C=C=C; activation energy 256 ± 4 kJ/mol; energy change 100 ± 4 kJ/mol

From C=CC(Cl)CCC(C)(C)C
1. C=C/C=C\CC(C)(C)C.Cl; activation energy 219 ± 3 kJ/mol; energy change 62 ± 3 kJ/mol
2. C/C=C/Cl.C=CC(C)(C)C; activation energy 252 ± 3 kJ/mol; energy change 102 ± 3 kJ/mol
3. C=C=CCCC(C)(C)C.Cl; activation energy 283 ± 3 kJ/mol; energy change 131 ± 3 kJ/mol
4. C=C(C)C.C=CC(Cl)CC; activation energy 395 ± 9 kJ/mol; energy change 93 ± 3 kJ/mol
5. C[C@@H]1[C@@H](C(C)(C)C)C[C@H]1Cl; activation energy 401 ± 3 kJ/mol; energy change -6 ± 3 kJ/mol